Easiest reactions found, calculated (gas phase, no zero-point energy; reactants and products apart; closed-shell steps only; from a machine-learned potential)

Reactant: CC(=O)/C=C/c1ccc(Cl)cc1.[SiH4]
Product: CC(=O)C/C=C1/C=CC(Cl)=CC1[SiH3]
Barrier: 42.7 ± 0.9 kcal/mol
Reaction energy: 2.3 ± 0.9 kcal/mol

Reactant: CC(=O)/C=C/c1ccc(Cl)cc1.[SiH4]
Product: CC(=O)/C=C/C1=CCC(Cl)=CC1[SiH3]
Barrier: 47.6 ± 0.9 kcal/mol
Reaction energy: 0.7 ± 0.9 kcal/mol

Reactant: CC(=O)/C=C/c1ccc(Cl)cc1.[SiH4]
Product: CC(=O)/C=C/[C@H]1C=C[C@@]([SiH3])(Cl)C=C1
Barrier: 51.5 ± 0.9 kcal/mol
Reaction energy: 9.5 ± 0.9 kcal/mol

Reactant: CCC(O)C#N
Product: CCC=O.[C-]#[NH+]
Barrier: 60.4 ± 0.4 kcal/mol
Reaction energy: 31.6 ± 0.4 kcal/mol

Reactant: CCC(O)C#N
Product: C/C=C\C#N.O
Barrier: 73.6 ± 0.4 kcal/mol
Reaction energy: 7.6 ± 0.4 kcal/mol

Reactant: CCC(O)C#N
Product: C=C.N=C=CO
Barrier: 73.7 ± 0.4 kcal/mol
Reaction energy: 59.0 ± 0.4 kcal/mol

Reactant: CCC(O)C#N
Product: C/C=C/C#N.O
Barrier: 73.8 ± 0.4 kcal/mol
Reaction energy: 8.1 ± 0.4 kcal/mol

Reactant: CCC(O)C#N
Product: CCC1N=C1O
Barrier: 89.3 ± 2.1 kcal/mol
Reaction energy: 31.6 ± 0.4 kcal/mol

Reactant: CCC(O)C#N
Product: CCC(=O)C#N.[H][H]
Barrier: 95.9 ± 0.4 kcal/mol
Reaction energy: 25.7 ± 0.4 kcal/mol

Reactant: CCC(O)C#N
Product: CC.N#CC=O
Barrier: 96.4 ± 0.4 kcal/mol
Reaction energy: 21.9 ± 0.4 kcal/mol